Computed reactions, easiest found (electronic energies, gas phase; closed-shell steps only)

Reactant: C#C[C@H]1[C@H]2CCC[C@@H]12
Product: C=C=CC1C=CCC1
Barrier: 175 ± 1 kJ/mol
Reaction energy: -26 ± 1 kJ/mol

* * *

Reactant: Nc1ccc([C@@H]2[C@@H]3CCC[C@@H]32)cc1
Product: NC1=CC/C(=C\C2C=CCC2)C=C1
Barrier: 229 ± 4 kJ/mol
Reaction energy: +102 ± 4 kJ/mol

* * *

Reactant: COC[C@H]1[C@@H]2CCC[C@@H]21
Product: COCCC1=CCCC1
Barrier: 288 ± 9 kJ/mol
Reaction energy: -31 ± 2 kJ/mol

Reactant: COC[C@H]1[C@@H]2CCC[C@@H]21
Product: CO/C=C/C1CCCC1
Barrier: 327 ± 2 kJ/mol
Reaction energy: -31 ± 2 kJ/mol